[R]CC#N with trimethylphosphine (addition): computed barriers against R (gas phase, no zero-point energy; relative to separate molecules; closed-shell steps only; lowest routes found; ±3 kJ/mol)

R = 2-hydroxyethyl: CP(C)C.N#CCCCO → CP(C)CC(=N)CCCO

R,barrier / kJ/mol,reaction energy / kJ/mol
2-thienyl,372,-37
methoxy,374,-44
vinyl,384,-30
acetoxy,386,-50
dihydroxyboryl,405,-39
2-hydroxyethyl,406,-17